Isomers, calculated energies in kcal/mol (gas phase, electronic energies; best shapes found; from a machine-learned potential, ±0.5 kcal/mol)

CC(=O)C1CCCC1  0.0
CC(O)=C1CCCC1  8.8
C=C(CCC)C(C)=O  12.5
C=C(O)C(=C)CCC  24.1
C[C@]1(O)[C@@H]2CCC[C@@H]21  24.6

---

C/C=C(C#N)/N=C(\C)N  0.0
C/C=C(\C#N)NC(C)=N  2.1
C=C(N)/N=C(/C#N)CC  13.7
C[C@@H]1C(C#N)=N[C@@]1(C)N  16.4
C=C([NH3+])[N-]/C(C#N)=C/C  48.1